Calculated reactions, lowest barriers found (gas phase, electronic energies; relative to separate molecules; products apart, ions in contact; closed-shell steps only; from a machine-learned potential)

From C[C@H]([C@@H](C)F)[C@H](N)O
* C[C@@H](F)[C@@H](C)C=O.N, ΔE = 10.2 ± 0.6 kcal/mol   activation energy 39.7 ± 0.6 kcal/mol
* C[C@@H](F)[C@@H](C)C=N.O, ΔE = 12.2 ± 0.6 kcal/mol   activation energy 53.2 ± 0.6 kcal/mol
* CCC(C)F.NC=O, ΔE = -1.0 ± 0.6 kcal/mol   activation energy 75.4 ± 0.6 kcal/mol

* * *

From Cl.O=C=CCC(F)F
* O=C(Cl)CCC(F)F, ΔE = -29.2 ± 0.6 kcal/mol   activation energy 15.8 ± 0.6 kcal/mol
* O/C(Cl)=C/CC(F)F, ΔE = -10.8 ± 0.6 kcal/mol   activation energy 37.5 ± 0.6 kcal/mol
* FC(F)CCCl.[C-]#[O+], ΔE = -18.2 ± 0.6 kcal/mol   activation energy 39.3 ± 0.6 kcal/mol
* F.[Cl-].[O+]#C[C@H]1C[C@H]1F, ΔE = 28.4 ± 0.6 kcal/mol   activation energy 43.1 ± 0.6 kcal/mol

* * *

From CC#CC(=O)C(=O)OC
* C=C=C=C(O)C(=O)OC, ΔE = 9.8 ± 0.4 kcal/mol   activation energy 63.7 ± 0.4 kcal/mol
* COC(=O)C1=C(C)C1=O, ΔE = 5.1 ± 0.4 kcal/mol   activation energy 71.2 ± 0.4 kcal/mol

* * *

From C=[N+](C)[O-].CC(Cl)=C=O
* CC1=C(Cl)OCN(C)O1, ΔE = -26.8 ± 0.6 kcal/mol   activation energy 30.2 ± 0.7 kcal/mol
* C=NO/C(OC)=C(\C)Cl, ΔE = -16.3 ± 0.6 kcal/mol   activation energy 49.5 ± 0.6 kcal/mol
* CC(=C=O)ON(C)CCl, ΔE = -14.5 ± 0.6 kcal/mol   activation energy 55.2 ± 2.1 kcal/mol

* * *

From COCCC=C=O.Cl
* COCCCC(=O)Cl, ΔE = -30.1 ± 0.6 kcal/mol   activation energy 12.0 ± 0.6 kcal/mol
* COCC/C=C(/O)Cl, ΔE = -9.7 ± 0.6 kcal/mol   activation energy 36.6 ± 0.6 kcal/mol
* CO.O=C=CCCCl, ΔE = -1.7 ± 0.6 kcal/mol   activation energy 53.8 ± 0.6 kcal/mol
* CCl.O=C=CCCO, ΔE = -3.9 ± 0.6 kcal/mol   activation energy 55.1 ± 0.6 kcal/mol
* C=CC=C=O.CO.Cl, ΔE = 13.4 ± 0.6 kcal/mol   activation energy 58.2 ± 0.6 kcal/mol

* * *

From CCC(C#CC(C)=O)C=O
* C=C.CC(=O)C=C=CC=O, ΔE = 20.0 ± 0.5 kcal/mol   activation energy 53.9 ± 0.5 kcal/mol
* CCC1=C=C(C(C)=O)OC1, ΔE = 33.1 ± 0.4 kcal/mol   activation energy 56.4 ± 0.5 kcal/mol
* CCC(=C=C=C(C)O)C=O, ΔE = 7.0 ± 0.4 kcal/mol   activation energy 59.8 ± 0.4 kcal/mol

* * *

From CC=C=O.S
* CCC(=O)S, ΔE = -32.0 ± 0.3 kcal/mol   activation energy 33.6 ± 0.4 kcal/mol
* C/C=C(\O)S, ΔE = -14.8 ± 0.3 kcal/mol   activation energy 37.0 ± 0.4 kcal/mol
* C/C=C(/O)S, ΔE = -13.8 ± 0.3 kcal/mol   activation energy 37.4 ± 0.4 kcal/mol
* CC#CO.S, ΔE = 29.0 ± 0.4 kcal/mol   activation energy 77.3 ± 0.4 kcal/mol

* * *

From O=C=C(COC(F)(F)F)c1cccs1
* O=C1C(COC(F)(F)F)=C2SC=CC12, ΔE = 26.9 ± 1.0 kcal/mol   activation energy 38.5 ± 1.0 kcal/mol
* O=C/C(=C\OC(F)(F)F)c1cccs1, ΔE = -1.4 ± 1.0 kcal/mol   activation energy 68.4 ± 1.0 kcal/mol
* O=C1C(COC(F)(F)F)=C2C=CC1S2, ΔE = 69.8 ± 1.0 kcal/mol   activation energy 84.9 ± 1.0 kcal/mol
* O=C=C1[C@H](OC(F)(F)F)[C@@]12C=CCS2, ΔE = 38.7 ± 1.0 kcal/mol   activation energy 95.5 ± 1.0 kcal/mol

* * *

From CC(O)SCCCO
* CC=O.OCCCS, ΔE = 13.2 ± 0.6 kcal/mol   activation energy 50.5 ± 0.6 kcal/mol
* C=CSCCCO.O, ΔE = 16.0 ± 0.6 kcal/mol   activation energy 74.7 ± 0.6 kcal/mol
* CC=S.OCCCO, ΔE = 22.5 ± 0.6 kcal/mol   activation energy 75.0 ± 0.6 kcal/mol
* C.O=CSCCCO, ΔE = 3.8 ± 0.6 kcal/mol   activation energy 82.2 ± 0.6 kcal/mol
* C=O.CCSC(C)O, ΔE = 17.5 ± 0.6 kcal/mol   activation energy 97.7 ± 0.6 kcal/mol

* * *

From O=C=CCCCl.O=CO
* O=CO/C(O)=C/CCCl, ΔE = -9.6 ± 0.6 kcal/mol   activation energy 10.9 ± 0.6 kcal/mol
* O=COC(=O)CCCCl, ΔE = -25.9 ± 0.6 kcal/mol   activation energy 14.5 ± 0.6 kcal/mol
* O=COCCCCl.[C-]#[O+], ΔE = -14.9 ± 0.6 kcal/mol   activation energy 45.0 ± 0.7 kcal/mol
* O=C(/C=C\CCl)C(O)O, ΔE = -3.5 ± 0.6 kcal/mol   activation energy 50.6 ± 0.6 kcal/mol

* * *

From C/C(=C/P)C(=N)C=O
* C/C(C=P)=C(/N)C=O, ΔE = -9.0 ± 0.6 kcal/mol   activation energy 16.3 ± 0.6 kcal/mol
* CC1=C[PH2]2OC2C1=N, ΔE = 18.3 ± 0.6 kcal/mol   activation energy 52.3 ± 0.9 kcal/mol
* CC1=CPOCC1=N, ΔE = -23.8 ± 0.6 kcal/mol   activation energy 56.8 ± 0.6 kcal/mol

* * *

From CC#CCC(=C=O)CC
* C=C=C1CC1(C=O)CC, ΔE = 12.8 ± 0.4 kcal/mol   activation energy 70.3 ± 0.4 kcal/mol